Computed reactions and barriers (gas phase, electronic energies; relative to separate molecules)

reactant: CC([CH2:1][Si:2](C)(C)Cl)=[CH2:3].[CH:4]#[N:5]
product: CC(=[CH2:1])[CH2:3]/[CH:4]=[N:5]\[Si:2](C)(C)Cl
bonds: broken C1–Si2; formed Si2–N5, C3–C4
barrier: 28.7 ± 0.8 kcal/mol
reaction energy: -19.3 ± 0.7 kcal/mol

reactant: C[Si](C)(Cl)CC([CH3:1])=[CH2:2].[CH:3]#[N:4]
product: C[Si](C)(Cl)CC(=[CH2:1])[CH2:2][CH:3]=[NH:4]
bonds: broken C1–H5; formed C2–C3, H5–N4
barrier: 36.5 ± 0.7 kcal/mol
reaction energy: -7.9 ± 0.7 kcal/mol

reactant: C[Si](C)(Cl)C[C:1](C)=[CH2:2].N#[CH:3]
product: C[Si](C)(Cl)C[CH:1](C)[CH2:2][C:3]#N
bonds: broken C3–H4; formed C1–H4, C2–C3
barrier: 71.5 ± 0.7 kcal/mol
reaction energy: -28.7 ± 0.7 kcal/mol

reactant: C[Si](C)(Cl)C[C:1]([CH3:2])=[CH2:3].[CH:4]#[N:5]
product: C[Si](C)(Cl)C[CH:1]1[CH2:2][N:5]=[CH:4][CH2:3]1
bonds: broken C2–H6; formed C1–H6, C2–N5, C3–C4
barrier: 76.5 ± 0.7 kcal/mol
reaction energy: -19.9 ± 0.7 kcal/mol

reactant: C[Si](Cl)(C[C:2](C)=[CH2:3])[CH3:1].[CH:4]#[N:5]
product: C[Si@@]1(Cl)C[C@@:2](C)([N:5]=[CH2:4])[CH2:3][CH2:1]1
bonds: broken C1–H6; formed C1–C3, C2–N5, H6–C4
barrier: 87.1 ± 2.1 kcal/mol
reaction energy: -14.9 ± 0.7 kcal/mol

reactant: C[Si](C)(Cl)CNC([CH3:1])=[O:2].[CH:3]#[N:4]
product: C[Si](C)(Cl)CNC(=[CH2:1])[O:2][CH:3]=[NH:4]
bonds: broken C1–H5; formed O2–C3, H5–N4
barrier: 48.5 ± 0.8 kcal/mol
reaction energy: +20.7 ± 0.8 kcal/mol

reactant: CC([NH:1]C[Si](C)(C)Cl)=[O:2].[CH:3]#[N:4]
product: C/C(=[N:1]/C[Si](C)(C)Cl)[O:2][CH:3]=[NH:4]
bonds: broken N1–H5; formed O2–C3, H5–N4
barrier: 52.7 ± 0.8 kcal/mol
reaction energy: +11.0 ± 0.8 kcal/mol

reactant: C[Si](C)(Cl)[CH2:1]C=[O:2].[CH:3]#[N:4]
product: C[Si](C)(Cl)/[CH:1]=C\[O:2][CH:3]=[NH:4]
bonds: broken C1–H5; formed O2–C3, H5–N4
barrier: 37.2 ± 0.6 kcal/mol
reaction energy: -1.3 ± 0.6 kcal/mol